Calculated reactions, lowest barriers found (electronic energies, gas phase; relative to separate molecules; products apart, ions in contact)

C#C[SiH2]C(C)(C)SO
* C#C[SiH2]O.CC(C)=S, barrier 32.1 ± 0.6 kcal/mol, energy change -22.2 ± 0.6 kcal/mol
* C#C[SiH2]C(=C)C.OS, barrier 55.5 ± 0.6 kcal/mol, energy change 28.3 ± 0.6 kcal/mol
* C#C[SiH2]C(C)(C)[SH]=O, barrier 59.9 ± 0.6 kcal/mol, energy change 12.4 ± 0.6 kcal/mol
* C=C1OSC(C)(C)[SiH2]1, barrier 61.4 ± 0.6 kcal/mol, energy change -12.5 ± 0.6 kcal/mol


FC1=CPC1.NC=C=CC=O
* NC(/C=C\C=O)P1C=C(F)C1, barrier 13.1 ± 0.8 kcal/mol, energy change -35.5 ± 0.8 kcal/mol
* N/C=C(\CC=O)C1(F)C=PC1, barrier 23.3 ± 0.8 kcal/mol, energy change -41.3 ± 0.8 kcal/mol
* O=CC=C=CNC1(F)CPC1, barrier 53.0 ± 0.8 kcal/mol, energy change -24.8 ± 0.8 kcal/mol


CNC(=O)CC(C)(C)N
* C/N=C(/O)CC(C)(C)N, barrier 48.0 ± 0.6 kcal/mol, energy change 16.1 ± 0.6 kcal/mol
* CNC1(O)CC(C)(C)N1, barrier 63.2 ± 0.6 kcal/mol, energy change 28.7 ± 0.6 kcal/mol
* CN/C(O)=C\C(C)(C)N, barrier 63.8 ± 0.6 kcal/mol, energy change 27.1 ± 0.6 kcal/mol
* CNC(=O)C=C(C)C.N, barrier 64.5 ± 0.6 kcal/mol, energy change 16.9 ± 0.6 kcal/mol
* C[NH2+]/C([O-])=C\C(C)(C)N, barrier 79.8 ± 0.7 kcal/mol, energy change 40.4 ± 0.6 kcal/mol
* C.CNC(=O)CC(C)=N, barrier 89.7 ± 2.1 kcal/mol, energy change 14.8 ± 0.6 kcal/mol
* CC(C)(C)N.CN=C=O, barrier 90.4 ± 0.6 kcal/mol, energy change 20.4 ± 0.6 kcal/mol


CC12O[S+]1[C-]2C(Br)Br.OC1=C(F)CN1
* C[C@@]1([C@@]2(F)CNC2=O)OS[C@H]1C(Br)Br, barrier 19.6 ± 1.1 kcal/mol, energy change -60.5 ± 1.0 kcal/mol
* C[C@@H]1OS[C@@]1(C(Br)Br)[C@@]1(F)CNC1=O, barrier 22.4 ± 1.0 kcal/mol, energy change -53.2 ± 1.0 kcal/mol
* CC1O[S+]=C1C(Br)Br.[O-]C1=C(F)CN1, barrier 39.4 ± 1.0 kcal/mol, energy change 21.3 ± 2.2 kcal/mol


CS[C@@](N)(C=N)[C@@H](O)CO
* CS/C(N)=C/N.O=CCO, barrier 44.8 ± 0.7 kcal/mol, energy change 14.8 ± 0.7 kcal/mol
* CS.N=CC(=N)C(O)CO, barrier 52.2 ± 0.7 kcal/mol, energy change 16.7 ± 0.7 kcal/mol
* C=C(O)C(N)(C=N)SC.O, barrier 82.0 ± 0.7 kcal/mol, energy change 9.6 ± 0.7 kcal/mol
* CSC(N)C=N.O=CCO, barrier 84.4 ± 0.7 kcal/mol, energy change 18.0 ± 0.7 kcal/mol


C=COCC(=S)C(C)OC
* C=C(SCC=O)C(C)OC, barrier 27.2 ± 0.7 kcal/mol, energy change -16.8 ± 0.7 kcal/mol
* CO[C@@H](C)C1=CO[C@H](C)S1, barrier 46.5 ± 0.7 kcal/mol, energy change -21.8 ± 0.7 kcal/mol
* C=C(S)C(C)OC.C=C=O, barrier 51.4 ± 0.7 kcal/mol, energy change 2.6 ± 0.7 kcal/mol
* C=CO/C=C(/S)C(C)OC, barrier 57.6 ± 0.7 kcal/mol, energy change -1.9 ± 0.7 kcal/mol
* C/C=C(/[S-])C/[O+]=C\COC, barrier 72.0 ± 2.1 kcal/mol, energy change 47.3 ± 2.1 kcal/mol


CO[C@@H]1O[C@]1(C)OC
* COC(OC)C(C)=O, barrier 52.2 ± 0.3 kcal/mol, energy change -19.3 ± 0.3 kcal/mol


C=C([SiH2]C)/C(C)=N/C
* C=C([SiH-]C)/C(C)=[NH+]/C, barrier 48.0 ± 0.6 kcal/mol, energy change 44.3 ± 0.6 kcal/mol
* C=C1[C@@H](C)N(C)[Si@H]1C, barrier 67.3 ± 0.6 kcal/mol, energy change -8.7 ± 0.6 kcal/mol